Computed reactions, easiest found (electronic energies, gas phase; reactants and products apart; closed-shell steps only; machine-learned potential)

{
  "reactant": "CCCC(Cl)C=O",
  "reactions_kcal_mol": [
    {
      "product": "CC/C=C/C=O.Cl",
      "barrier": 59,
      "reaction_energy": 13,
      "error": 1,
      "type": "loss of hydrogen chloride"
    },
    {
      "product": "C=CC.O/C=C/Cl",
      "barrier": 62,
      "reaction_energy": 35,
      "error": 1,
      "type": "loss of propene"
    },
    {
      "product": "CCC/C(Cl)=C\\O",
      "barrier": 71,
      "reaction_energy": 8,
      "error": 1,
      "type": "[1,3] hydrogen shift"
    },
    {
      "product": "O[C@@H]1CCC[C@H]1Cl",
      "barrier": 76,
      "reaction_energy": -8,
      "error": 1
    },
    {
      "product": "CCCC=C=O.Cl",
      "barrier": 78,
      "reaction_energy": 17,
      "error": 2,
      "type": "loss of hydrogen chloride"
    },
    {
      "product": "CCCCCl.[C-]#[O+]",
      "barrier": 81,
      "reaction_energy": -1,
      "error": 1,
      "type": "loss of carbon monoxide"
    },
    {
      "product": "CCC.O=C=CCl",
      "barrier": 84,
      "reaction_energy": 31,
      "error": 1
    },
    {
      "product": "C[C@@H]1C[C@@H](Cl)[C@@H]1O",
      "barrier": 88,
      "reaction_energy": 9,
      "error": 1
    }
  ]
}
{
  "reactant": "C/N=c1/nccno1",
  "reactions_kcal_mol": [
    {
      "product": "Cn1nccnc1=O",
      "barrier": 39,
      "reaction_energy": -45,
      "error": 2,
      "type": "[1,3] shift of a group"
    },
    {
      "product": "C/N=C1/N=CC(=N)O1",
      "barrier": 73,
      "reaction_energy": -42,
      "error": 1
    },
    {
      "product": "C=NC1=NC=CNO1",
      "barrier": 75,
      "reaction_energy": 12,
      "error": 1,
      "type": "hydrogen shift"
    },
    {
      "product": "C=NC1=NCC=NO1",
      "barrier": 82,
      "reaction_energy": 1,
      "error": 1,
      "type": "[1,5] hydrogen shift"
    }
  ]
}
{
  "reactant": "CCC1C(=O)C=C1C",
  "reactions_kcal_mol": [
    {
      "product": "CC/C=C(\\C)C=C=O",
      "barrier": 29,
      "reaction_energy": 1,
      "error": 1,
      "type": "ring opening"
    },
    {
      "product": "C/C=C/C(C)C=C=O",
      "barrier": 77,
      "reaction_energy": 5,
      "error": 1
    },
    {
      "product": "C=C1C=C(O)C1CC",
      "barrier": 90,
      "reaction_energy": 15,
      "error": 1,
      "type": "[1,5] hydrogen shift"
    },
    {
      "product": "CCC1=C(O)C=C1C",
      "barrier": 94,
      "reaction_energy": 47,
      "error": 1,
      "type": "[1,3] hydrogen shift"
    }
  ]
}
{
  "reactant": "C/C(N)=C/Cl.CCPB1CC1",
  "reactions_kcal_mol": [
    {
      "product": "CCPB(CC)C/C(N)=C/Cl",
      "barrier": 21,
      "reaction_energy": -40,
      "error": 1
    }
  ]
}
{
  "reactant": "C=C=C=C(F)NBr",
  "reactions_kcal_mol": [
    {
      "product": "C=C=C(Br)C(=N)F",
      "barrier": 15,
      "reaction_energy": -42,
      "error": 2,
      "type": "[1,3] shift of a group"
    },
    {
      "product": "C=C=C/C(F)=N/Br",
      "barrier": 41,
      "reaction_energy": -25,
      "error": 1,
      "type": "[1,3] hydrogen shift"
    }
  ]
}
{
  "reactant": "C/C=N/OC(=S)N(O)CO",
  "reactions_kcal_mol": [
    {
      "product": "CC#N.O=C(S)N(O)CO",
      "barrier": 23,
      "reaction_energy": -38,
      "error": 1
    },
    {
      "product": "C/C=N/O/C(S)=N/O.C=O",
      "barrier": 42,
      "reaction_energy": 26,
      "error": 1,
      "type": "loss of formaldehyde"
    },
    {
      "product": "CC1NOC(=S)N(O)CO1",
      "barrier": 61,
      "reaction_energy": 2,
      "error": 1
    }
  ]
}
{
  "reactant": "CP1CCC1=N",
  "reactions_kcal_mol": [
    {
      "product": "CP1CC[C]N1",
      "barrier": 50,
      "reaction_energy": 13,
      "error": 2,
      "type": "[1,2] shift of a group"
    },
    {
      "product": "CPCCC#N",
      "barrier": 70,
      "reaction_energy": -13,
      "error": 1
    },
    {
      "product": "CCP(C)C#N",
      "barrier": 84,
      "reaction_energy": -20,
      "error": 1
    }
  ]
}
{
  "reactant": "C=C1COC(=C)C1(N)F",
  "reactions_kcal_mol": [
    {
      "product": "C=C1COC(=C)C1=N.F",
      "barrier": 40,
      "reaction_energy": 10,
      "error": 1,
      "type": "loss of hydrogen fluoride"
    },
    {
      "product": "C=C1CCC(=O)C1(N)F",
      "barrier": 52,
      "reaction_energy": -20,
      "error": 2,
      "type": "[3,3] sigmatropic shift"
    },
    {
      "product": "C=C1OC[C@@]2(C)N[C@@]12F",
      "barrier": 73,
      "reaction_energy": 10,
      "error": 1
    }
  ]
}